Loss of formaldehyde, calculated (gas phase, no zero-point energy; products apart; closed-shell steps only)

(reaction energy, barrier; kcal/mol)
- CCC(S)(N=O)OC → C=O.CC/C(S)=N\O: -5.8 ± 0.6, 44.4 ± 0.6
- COC#CC(C)OC → C=O.CC=C=COC: 2.2 ± 0.4, 45.8 ± 0.3
- C=CC(CO)N(C)N → C/C=C\N(C)N.C=O: 19.3 ± 0.6, 47.2 ± 0.6
- COC/C=C/Br → C=CCBr.C=O: 7.6 ± 0.4, 50.5 ± 0.5
- C/C=C(/C)C(OC)C(C)C → C=O.CC/C(C)=C/C(C)C: 10.5 ± 0.4, 50.9 ± 0.4
- CCN(CN)OCO → C=O.CCN(O)CN: 20.2 ± 0.6, 53.0 ± 0.6
- COC(CBr)C(N)=S → C=O.N/C(S)=C/CBr: 26.4 ± 0.6, 58.5 ± 0.6
- CO[C@@H]1C(=C=O)[C@@H]1C → C=O.CC1C=C1C=O: 28.0 ± 0.3, 65.2 ± 0.3
- OCC1=CCCCCC1 → C1=CCCCCC1.C=O: 21.5 ± 0.4, 86.7 ± 0.4
- CC(O)/C=C/CO → C=CC(C)O.C=O: 19.9 ± 0.3, 89.9 ± 0.3
- CCC(C)(CO)CCSNC → C=O.CCC(C)CCSNC: 20.2 ± 0.8, 91.7 ± 0.8
- C[C@@H]1CCC[C@]1(C)CCO → C=O.CC1CCCC1(C)C: 16.3 ± 0.4, 92.7 ± 0.4
- C[C@@H](Cl)[C@@H](C)CCO → C=O.CC(C)C(C)Cl: 17.9 ± 0.6, 93.5 ± 0.6
- N[C@@]1(CO)C=C[C@@H]1CCl → C=O.N[C@H]1C=C[C@@H]1CCl: 22.9 ± 0.6, 101.1 ± 0.6
- CC/C(=C/Cl)C(=O)CO → C=O.CC/C(C=O)=C/Cl: 23.6 ± 0.6, 104.0 ± 0.6